Calculated relative energies of isomers, eV (gas phase, no zero-point energy; best shapes found; from a machine-learned potential, ±0.009 eV)

isomer,energy
CCOC=O,0.00
C1COCO1,0.96
COCC=O,1.13
C=COCO,1.14